Easiest reactions found, calculated (gas phase, electronic energies; reactants and products apart; ±3 kJ/mol)

C=C=CB(O)O.[CH2-][S+](C)C
→ C=C(C=[B-](O)O)C[S+](C)C: reaction energy -104 kJ/mol, activation energy 60 kJ/mol  (addition)
→ C.C=C=CB(O)OCSC: reaction energy -185 kJ/mol, activation energy 172 kJ/mol